Easiest reactions found, calculated (gas phase, electronic energies; reactants and products apart; from a machine-learned potential)

BC.COC(=O)C1C=CCC1
→ CB[C@@H]1CCC[C@H]1C(=O)OC: energy change -131 ± 3 kJ/mol, Ea = -17 ± 3 kJ/mol
→ C/[O+]=C1\O[BH-](C)C2CCCC12: energy change -176 ± 3 kJ/mol, Ea = -12 ± 3 kJ/mol

BC.C1=CCCC1
→ CBC1CCCC1: energy change -129 ± 2 kJ/mol, Ea = -21 ± 2 kJ/mol
→ B[C@@H]1CCC[C@@H]1C: energy change -72 ± 2 kJ/mol, Ea = 60 ± 2 kJ/mol
→ CBC1=CCCC1.[H][H]: energy change -15 ± 2 kJ/mol, Ea = 72 ± 2 kJ/mol
→ CBC1C=CCC1.[H][H]: energy change 7 ± 2 kJ/mol, Ea = 95 ± 2 kJ/mol
→ BC1=CCCC1.C: energy change -36 ± 2 kJ/mol, Ea = 111 ± 2 kJ/mol
→ BC1CC=CC1.C: energy change -5 ± 2 kJ/mol, Ea = 128 ± 2 kJ/mol

BC.C1=CC(C2CC2)CC1
→ CB[C@@H]1CCC[C@H]1C1CC1: energy change -132 ± 3 kJ/mol, Ea = -27 ± 3 kJ/mol
→ B[C@@H](CCC)[C@@H]1C=CCC1: energy change -105 ± 3 kJ/mol, Ea = 203 ± 3 kJ/mol

BC.C#CCC1C=CCC1
→ C=C(BC)CC1C=CCC1: energy change -201 ± 3 kJ/mol, Ea = -5 ± 3 kJ/mol

BC.N#CCC1C=CCC1
→ CB[C@@H]1CCC[C@@H]1CC#N: energy change -132 ± 3 kJ/mol, Ea = -33 ± 3 kJ/mol

BC.OCC1C=CCC1
→ CB[C@@H]1CC[C@@H](CO)C1: energy change -124 ± 3 kJ/mol, Ea = -16 ± 3 kJ/mol

BC.C=CC1C=CCC1
→ C=C[C@@H]1CC[C@@H](BC)C1: energy change -130 ± 3 kJ/mol, Ea = -28 ± 3 kJ/mol
→ C=C[C@@H]1CC[C@H](BC)C1: energy change -131 ± 3 kJ/mol, Ea = -14 ± 3 kJ/mol
→ C=CC1=CC(BC)CC1.[H][H]: energy change -19 ± 3 kJ/mol, Ea = 135 ± 3 kJ/mol

BC.FCC1C=CCC1
→ CB[C@@H]1CCC[C@@H]1CF: energy change -133 ± 3 kJ/mol, Ea = -30 ± 3 kJ/mol
→ CB[C@@H]1CCC[C@H]1CF: energy change -134 ± 3 kJ/mol, Ea = -30 ± 3 kJ/mol
→ CB[C@@H]1C=C[C@H](CF)C1.[H][H]: energy change 9 ± 3 kJ/mol, Ea = 93 ± 3 kJ/mol
→ CB[C@@H]1CC=C[C@H]1CF.[H][H]: energy change 15 ± 3 kJ/mol, Ea = 102 ± 3 kJ/mol
→ B[C@@H]1C=C[C@@H](CF)C1.C: energy change -7 ± 3 kJ/mol, Ea = 127 ± 3 kJ/mol
→ CBF.CC1C=CCC1: energy change -235 ± 3 kJ/mol, Ea = 164 ± 3 kJ/mol

BC.SC1C=CCC1
→ CB[C@@H]1CCC[C@H]1S: energy change -128 ± 2 kJ/mol, Ea = -30 ± 2 kJ/mol
→ CB[C@@H]1CC[C@@H](S)C1: energy change -127 ± 2 kJ/mol, Ea = -27 ± 2 kJ/mol
→ B[C@@H]1C=C[C@@H](S)C1.C: energy change -4 ± 2 kJ/mol, Ea = 135 ± 2 kJ/mol
→ CBCCCC1CS1: energy change -80 ± 2 kJ/mol, Ea = 227 ± 2 kJ/mol

C=P(C)(C)C.[SiH3]C1C=CCC1
→ CP(C)(C)(C[SiH3])C1C=CCC1: energy change 2 ± 3 kJ/mol, Ea = 105 ± 3 kJ/mol
→ CP(C)(C)(C)C1=CCCC1[SiH3]: energy change 14 ± 3 kJ/mol, Ea = 143 ± 3 kJ/mol

Fc1ccc(C2C=CCC2)cc1.O=[N+]([O-])O
→ ON1O[C@@H]2[C@@H](CC[C@H]2c2ccc(F)cc2)O1: energy change -45 ± 5 kJ/mol, Ea = 121 ± 5 kJ/mol

C=[N+](C)[O-].O=C(O)C1C=CCC1
→ CN1C[C@@H]2CC[C@@H](C(=O)O)[C@@H]2O1: energy change -142 ± 4 kJ/mol, Ea = 75 ± 4 kJ/mol
→ C=[N+]([CH2-])OC(=O)C1C=CCC1.O: energy change 157 ± 4 kJ/mol, Ea = 241 ± 4 kJ/mol